Calculated reactions, lowest barriers found (gas phase, electronic energies; products apart; closed-shell steps only)

Start: C#CN(C#CCF)C(=O)CO
- C#CN1C(=O)CO/C1=C/CF: Ea = 55.0 ± 0.8 kcal/mol, ΔE -36.0 ± 0.8 kcal/mol
- C=C1OCC(=O)N1C#CCF: Ea = 55.3 ± 0.8 kcal/mol, ΔE -39.2 ± 0.8 kcal/mol
- C#CN1[C]C(CF)OCC1=O: Ea = 61.6 ± 0.8 kcal/mol, ΔE 13.7 ± 0.8 kcal/mol
- O=C1COC[C]N1C#CCF: Ea = 63.0 ± 0.8 kcal/mol, ΔE 14.1 ± 0.8 kcal/mol
- O=C(CO)[N+]1=C=CC(CF)=[C-]1: Ea = 66.9 ± 2.1 kcal/mol, ΔE 23.2 ± 2.1 kcal/mol
- C=C=NC#CCF.O=C=CO: Ea = 68.0 ± 0.8 kcal/mol, ΔE 32.7 ± 0.8 kcal/mol
- C#CN=C=CCF.O=C=CO: Ea = 70.5 ± 0.8 kcal/mol, ΔE 33.8 ± 0.8 kcal/mol
- C#CN(C#CCF)/C(O)=C\O: Ea = 74.5 ± 0.8 kcal/mol, ΔE 23.3 ± 0.8 kcal/mol